Computed activation energies (gas phase, electronic energies; ±0.3 kcal/mol)

[OH+]=[CH:1]/C=C\C=[CH2:2]>>O[CH:1]1C=C[CH+][CH2:2]1
formed C1-C2
barrier 13.4 kcal/mol

C(/C=C\[CH:2]=[CH2:3])=[OH+:1]>>C1=C[CH2:2][CH2:3][O+:1]=C1
broken O1-H4; formed O1-C3, C2-H4
barrier 43.9 kcal/mol